Computed reactions and their energies (gas phase, electronic energies; relative to separate molecules; ±0.6 kcal/mol)

reactant: O=C(Cl)N1SCCS1
product: ClC1=NSCCSO1
reaction energy: 22.9 kcal/mol

reactant: O=C(Cl)N1SCCS1
product: O/C(Cl)=N\SCC=S
reaction energy: 16.2 kcal/mol

reactant: O=C(Cl)N1SCCS1
product: O=C1SCCSN1Cl
reaction energy: 18.6 kcal/mol

reactant: CCn1[nH]nnc1=O.O=CCC(=S)Cl
product: CCn1nnn(C(S)(Cl)CC=O)c1=O
reaction energy: -36.8 kcal/mol

reactant: CCn1[nH]nnc1=O.O=CCC(=S)Cl
product: CCn1c(=O)nnn1SC(Cl)CC=O
reaction energy: -8.7 kcal/mol